Calculated reactions (gas phase, no zero-point energy; products apart; from a machine-learned potential, ±3 kJ/mol)

C=C(CBr)[CH2:1][C:2](C)(Cl)[Br:3] → C=C(CBr)/[CH:1]=[C:2](\C)Cl.[BrH:3] (loss of hydrogen bromide): broken C1-H4, C2-Br3; formed Br3-H4; ΔE 71 kJ/mol, Ea = 206 kJ/mol

C=C(CBr)C[C:1](Cl)([CH3:2])[Br:3] → C=C(CBr)C[C:1](Cl)=[CH2:2].[BrH:3] (loss of hydrogen bromide): broken C1-Br3, C2-H4; formed Br3-H4; ΔE 74 kJ/mol, Ea = 210 kJ/mol

C=C(CBr)[CH2:1][C:2](C)(Br)[Cl:3] → C=C(CBr)/[CH:1]=[C:2](\C)Br.[ClH:3] (loss of hydrogen chloride): broken C1-H4, C2-Cl3; formed Cl3-H4; ΔE 66 kJ/mol, Ea = 234 kJ/mol

C=C(CBr)C[C:1](Br)([CH3:2])[Cl:3] → C=C(CBr)C[C:1](Br)=[CH2:2].[ClH:3] (loss of hydrogen chloride): broken C1-Cl3, C2-H4; formed Cl3-H4; ΔE 75 kJ/mol, Ea = 235 kJ/mol

Cl[C:3](Br)([CH2:2]C(CBr)=[CH2:1])[CH3:4] → BrCC([CH3:1])=[CH2:2].Cl[C:3](Br)=[CH2:4] (fragmentation): broken C2-C3, C4-H5; formed C1-H5; ΔE 118 kJ/mol, Ea = 271 kJ/mol

C=[C:1](CBr)[CH2:2][C:3](C)(Br)[Cl:4] → C=[C:1](CBr)[C:3](C)(Br)[CH2:2][Cl:4] (rearrangement): broken C1-C2, C3-Cl4; formed C1-C3, C2-Cl4; ΔE -3 kJ/mol, Ea = 316 kJ/mol